Isomers, calculated energies in kJ/mol (gas phase, electronic energies; best shapes found; ±2 kJ/mol)

isomer,energy
O=C1CCCC1Oc1ccccc1,0
C=C(Oc1ccccc1)C(=O)CC,49
O=C=CCCCOc1ccccc1,84
CCCC(=C=O)Oc1ccccc1,119

isomer,energy
CB/C(C)=C\C(=O)/C=C/C,0
CB/C(C)=C\C1=CC(C)O1,90
C=[BH-]/C(C)=C\C1=[O+]C(C)C1,164